Computed activation energies (gas phase, electronic energies; relative to separate molecules; closed-shell steps only; from a machine-learned potential)

{
 "reactant": "CO[C@]1(F)O[C@H]1O",
 "reactions_kcal_mol": [
  {
   "product": "COC(O)(F)C=O",
   "barrier": 28.9,
   "error": 0.5
  }
 ]
}


{
 "reactant": "CC1CCSNCC1=O",
 "reactions_kcal_mol": [
  {
   "product": "C=CC(C)C(=O)C[NH2+][S-]",
   "barrier": 53.2,
   "error": 0.6
  },
  {
   "product": "CC(CC=S)C(=O)CN",
   "barrier": 60.2,
   "error": 0.6
  },
  {
   "product": "C[C@H]1CCSN2C[C@]12O",
   "barrier": 61.0,
   "error": 0.6
  },
  {
   "product": "C[C@H]1CCSN2C[C@@]12O",
   "barrier": 66.6,
   "error": 0.6
  },
  {
   "product": "C=CSNC/C(O)=C/C",
   "barrier": 70.7,
   "error": 0.6
  },
  {
   "product": "CC(CCS)C(=O)C=N",
   "barrier": 74.5,
   "error": 0.6
  },
  {
   "product": "CCCCSNC=C=O",
   "barrier": 94.7,
   "error": 0.7
  }
 ]
}


{
 "reactant": "COc1c[nH]c2ccccc12",
 "reactions_kcal_mol": [
  {
   "product": "COC1=C2C=CC=CC2N=C1",
   "barrier": 55.6,
   "error": 0.8,
   "type": "hydrogen shift"
  }
 ]
}


{
 "reactant": "C/C=C/C(CF)C(C)C",
 "reactions_kcal_mol": [
  {
   "product": "C=CC.CC/C=C/CF",
   "barrier": 61.3,
   "error": 0.6,
   "type": "loss of propene"
  },
  {
   "product": "C=C(/C=C/C)C(C)C.F",
   "barrier": 62.5,
   "error": 0.6,
   "type": "loss of hydrogen fluoride"
  },
  {
   "product": "CC[C@H]1[C@H](F)[C@@H]1C(C)C",
   "barrier": 83.1,
   "error": 2.1
  },
  {
   "product": "CC[C@H]1C[C@@H](C)[C@@H]1CF",
   "barrier": 101.7,
   "error": 0.7
  }
 ]
}


{
 "reactant": "FC(=S)C1CC1.O/C(Cl)=C1\\CS1",
 "reactions_kcal_mol": [
  {
   "product": "O=C(Cl)[C@]1([C@@](F)(S)C2CC2)CS1",
   "barrier": 11.4,
   "error": 0.8,
   "type": "addition"
  },
  {
   "product": "O=C(Cl)[C@]1(S[C@@H](F)C2CC2)CS1",
   "barrier": 22.1,
   "error": 0.9,
   "type": "addition"
  },
  {
   "product": "FC(S)(O/C(Cl)=C1\\CS1)C1CC1",
   "barrier": 32.6,
   "error": 0.8,
   "type": "addition"
  },
  {
   "product": "O[C@](Cl)(SC(F)=C1CC1)[C@@H]1CS1",
   "barrier": 38.5,
   "error": 0.8,
   "type": "addition"
  }
 ]
}


{
 "reactant": "FC(=C=S)C1(NS)CO1",
 "reactions_kcal_mol": [
  {
   "product": "FC1=C(NS)COC1=S",
   "barrier": 18.9,
   "error": 0.7,
   "type": "[1,3] shift of a group"
  },
  {
   "product": "O=C/C(NS)=C(/F)C=S",
   "barrier": 28.8,
   "error": 0.6
  },
  {
   "product": "FC1=C(NS)OCC1=S",
   "barrier": 32.1,
   "error": 0.7,
   "type": "[1,3] shift of a group"
  },
  {
   "product": "FC1=C(S)N(S)C12CO2",
   "barrier": 51.4,
   "error": 0.7
  }
 ]
}